Calculated reactions (gas phase, electronic energies; closed-shell steps only; machine-learned potential)

product, barrier (kJ/mol)

C=C/C=[O+]/C
C[O+]1C=CC1	196 ± 1  (ring closure (ring of 4))
C=CC[O+]=C	250 ± 1  ([1,3] hydrogen shift)
C.C=CC#[O+]	316 ± 1  (loss of methane)
C=C[C][OH+]C	451 ± 1  ([1,2] hydrogen shift)


C=C(C)C(N)CCC
CCC/C=C(/C)CN	308 ± 3  ([1,3] shift of a group)
CCCC1NC1(C)C	313 ± 2
CC1(C)CCCC1N	395 ± 2
C=CC.CCCC=N	430 ± 2  (loss of propene)


C/C=C1\SC(F)NCC1=O
C/C=C1\SC=NCC1=O.F	156 ± 3  (loss of hydrogen fluoride)
C/C=C(\S)C(=O)C/N=C\F	192 ± 3
CCC(=S)C(=O)C/N=C/F	199 ± 3
C/C=C(\S)C(=O)C/N=C/F	202 ± 3
CCC(=S)C(=O)C/N=C\F	220 ± 3
C/C=C1\S[C@H](F)N2C[C@@]12O	280 ± 3
C=NC(F)S/C(C=O)=C\C	397 ± 9